Calculated reactions, lowest barriers found (electronic energies, gas phase; relative to separate molecules)

{
 "reactant": "C#[N+][O-].CN(C)/C=C/C=O",
 "reactions_kcal_mol": [
  {
   "product": "C[N+](C)=CC(C=O)/C=N\\[O-]",
   "reaction_energy": 2.4,
   "barrier": 13.3,
   "error": 0.7,
   "type": "addition"
  },
  {
   "product": "C[N+](C)(/C=N\\[O-])/C=C/C=O",
   "reaction_energy": 15.2,
   "barrier": 23.8,
   "error": 0.7,
   "type": "addition"
  },
  {
   "product": "CN(C)/C=C/C(=O)/C=N\\O",
   "reaction_energy": -33.9,
   "barrier": 51.9,
   "error": 2.1,
   "type": "addition"
  }
 ]
}